Lowest calculated barriers found (electronic energies, gas phase; reactants and products apart; from a machine-learned potential)

Reactant: CC(C)=NC(C)(N)F
Product: CC(=N)N=C(C)C.F
Barrier: 117 ± 2 kJ/mol
Reaction energy: 42 ± 2 kJ/mol

Reactant: CC(C)=NC(C)(N)F
Product: C.C=C(C)/N=C(/N)F
Barrier: 324 ± 2 kJ/mol
Reaction energy: 66 ± 2 kJ/mol

---

Reactant: C=C(P)C(F)NSC
Product: C=C(P)/C=N/SC.F
Barrier: 176 ± 2 kJ/mol
Reaction energy: 27 ± 2 kJ/mol

Reactant: C=C(P)C(F)NSC
Product: CSN[C@H](F)[C@H]1CP1
Barrier: 221 ± 9 kJ/mol
Reaction energy: -24 ± 2 kJ/mol

Reactant: C=C(P)C(F)NSC
Product: C=C(P)C(N)F.C=S
Barrier: 265 ± 2 kJ/mol
Reaction energy: 66 ± 2 kJ/mol

Reactant: C=C(P)C(F)NSC
Product: CSNC(F)C(C)=P
Barrier: 286 ± 2 kJ/mol
Reaction energy: -11 ± 2 kJ/mol

---

Reactant: O=CC(CS)C(F)(F)F
Product: O[C@H]1SC[C@H]1C(F)(F)F
Barrier: 201 ± 3 kJ/mol
Reaction energy: 18 ± 3 kJ/mol

Reactant: O=CC(CS)C(F)(F)F
Product: C=S.O/C=C\C(F)(F)F
Barrier: 203 ± 3 kJ/mol
Reaction energy: 138 ± 3 kJ/mol

Reactant: O=CC(CS)C(F)(F)F
Product: O/C=C(\CS)C(F)(F)F
Barrier: 216 ± 3 kJ/mol
Reaction energy: 16 ± 3 kJ/mol

Reactant: O=CC(CS)C(F)(F)F
Product: C=CC(F)(F)F.O=CS
Barrier: 281 ± 3 kJ/mol
Reaction energy: 78 ± 3 kJ/mol

Reactant: O=CC(CS)C(F)(F)F
Product: C=C(C=O)C(F)(F)F.S
Barrier: 283 ± 3 kJ/mol
Reaction energy: 87 ± 3 kJ/mol

Reactant: O=CC(CS)C(F)(F)F
Product: F.O=CC(CS)=C(F)F
Barrier: 298 ± 3 kJ/mol
Reaction energy: 107 ± 3 kJ/mol

Reactant: O=CC(CS)C(F)(F)F
Product: C=S.O=CCC(F)(F)F
Barrier: 373 ± 3 kJ/mol
Reaction energy: 112 ± 3 kJ/mol

Reactant: O=CC(CS)C(F)(F)F
Product: FC(F)(F)C1COSC1
Barrier: 374 ± 3 kJ/mol
Reaction energy: 38 ± 3 kJ/mol

---

Reactant: C#[N+][O-].CC(=O)CCC(=O)OO
Product: CC1(CCC(=O)OO)OC=NO1
Barrier: 65 ± 4 kJ/mol
Reaction energy: -144 ± 4 kJ/mol

Reactant: C#[N+][O-].CC(=O)CCC(=O)OO
Product: CC(=O)CCC1(OO)OC=NO1
Barrier: 103 ± 4 kJ/mol
Reaction energy: -103 ± 4 kJ/mol